Calculated reactions, lowest barriers found (gas phase, no zero-point energy; products in contact; machine-learned potential, ±0.7 kcal/mol)

O=C1C=CC([O-])(O)C(Cl)=C1
→ O=C1C(Cl)=CC([O-])=CC1O: Ea = 15.8 kcal/mol   energy change +1.2 kcal/mol
→ O=C1C=CC(=O)C(O)=C1.[Cl-]: Ea = 16.3 kcal/mol   energy change -30.4 kcal/mol
→ O=C1C=CC([O-])(O)C=C1Cl: Ea = 26.0 kcal/mol   energy change +1.8 kcal/mol
→ O.O=C1C=C=C([O-])C(Cl)=C1: Ea = 32.6 kcal/mol   energy change +19.9 kcal/mol